Computed reactions and barriers (gas phase, electronic energies; products apart; closed-shell steps only)

reactant: CC[CH:2]1C[O+:1]1[BH-:3](C)C
product: CC[CH2:2]C[O:1][B:3](C)C
bonds: broken O1–C2, B3–H4; formed C2–H4
reaction energy: -62 ± 1 kcal/mol
barrier: 40 ± 1 kcal/mol

reactant: CCC1[CH2:1][O+:2]1[BH-:3](C)C
product: CCC([CH3:1])[O:2][B:3](C)C
bonds: broken C1–O2, B3–H4; formed C1–H4
reaction energy: -66 ± 1 kcal/mol
barrier: 43 ± 1 kcal/mol


reactant: CC[SiH](O)O[CH:1]1[CH2:2][S:3][CH2:4]1
product: CC[SiH](O)O[CH:1]=[CH2:4].[CH2:2]=[S:3]
bonds: broken C1–C2, S3–C4
reaction energy: 30 ± 1 kcal/mol
barrier: 61 ± 2 kcal/mol

reactant: C[CH2:1][SiH:2](OC1CSC1)[OH:3]
product: C1SCC1O[SiH:2]=[O:3].C[CH3:1]
bonds: broken C1–Si2, O3–H4; formed C1–H4
reaction energy: 39 ± 1 kcal/mol
barrier: 65 ± 1 kcal/mol

reactant: CC[SiH](O)OC1[CH2:1][S:2][CH2:3]1
product: CC[Si@H](O)O[C@@H]([CH:1]=[S:2])[CH3:3]
bonds: broken C1–H4, S2–C3; formed C3–H4
reaction energy: 1 ± 1 kcal/mol
barrier: 70 ± 2 kcal/mol

reactant: CC[SiH:1](O)[O:2][CH:3]1CS[CH2:4]1
product: CC[SiH:1](O)[CH2:4]SC[CH:3]=[O:2]
bonds: broken Si1–O2, C3–C4; formed Si1–C4
reaction energy: 22 ± 1 kcal/mol
barrier: 73 ± 1 kcal/mol

reactant: CC[SiH](O)[O:1][CH:2]1CS[CH2:3]1
product: C1S[CH:3]=[CH:2]1.CC[SiH](O)[OH:1]
bonds: broken O1–C2, C3–H4; formed O1–H4
reaction energy: 17 ± 1 kcal/mol
barrier: 75 ± 1 kcal/mol


reactant: C[C@H]1C[C@@:1](C)([SH:2])[O:3]1
product: CC(C[C:1](C)=[S:2])[OH:3]
bonds: broken C1–O3, S2–H4; formed O3–H4
reaction energy: -9 ± 1 kcal/mol
barrier: 34 ± 1 kcal/mol

reactant: C[C@H:1]1[CH2:2][C@@:3](C)(S)[O:4]1
product: C[C:3](S)=[CH2:2].C[CH:1]=[O:4]
bonds: broken C1–C2, C3–O4
reaction energy: 9 ± 1 kcal/mol
barrier: 54 ± 1 kcal/mol

reactant: C[C@@H]1O[C@:2](C)([SH:3])[CH2:1]1
product: CC1O[C:2](C)=[CH:1]1.[SH2:3]
bonds: broken C1–H4, C2–S3; formed S3–H4
reaction energy: 25 ± 1 kcal/mol
barrier: 55 ± 1 kcal/mol

reactant: C[C@H:1]1[CH2:2][C@@:3](C)(S)[O:4]1
product: C[C:3](S)=[O:4].C[CH:1]=[CH2:2]
bonds: broken C1–O4, C2–C3
reaction energy: 1 ± 1 kcal/mol
barrier: 58 ± 1 kcal/mol


reactant: CC1=NCC[CH:1]([F:2])[CH2:3]1
product: CC1=NCC[CH:1]=[CH:3]1.[FH:2]
bonds: broken C1–F2, C3–H4; formed F2–H4
reaction energy: 13 ± 1 kcal/mol
barrier: 57 ± 1 kcal/mol

reactant: CC1=NC[CH2:1][CH:2]([F:3])C1
product: CC1=NC[CH:1]=[CH:2]C1.[FH:3]
bonds: broken C1–H4, C2–F3; formed F3–H4
reaction energy: 14 ± 1 kcal/mol
barrier: 62 ± 1 kcal/mol

reactant: FC1CC[N:2]=C([CH3:1])C1
product: FC1CC[NH:2]C(=[CH2:1])C1
bonds: broken C1–H3; formed N2–H3
reaction energy: 6 ± 1 kcal/mol
barrier: 66 ± 1 kcal/mol

reactant: CC1=[N:1][CH2:2][CH2:3]C(F)C1
product: CC(CC(F)[CH:3]=[CH2:2])=[NH:1]
bonds: broken N1–C2, C3–H4; formed N1–H4
reaction energy: 18 ± 1 kcal/mol
barrier: 85 ± 1 kcal/mol

reactant: CC1=N[CH2:1][CH2:2][CH:3]([F:4])C1
product: CC1=N[CH2:1][CH:3]([CH2:2][F:4])C1
bonds: broken C1–C2, C3–F4; formed C1–C3, C2–F4
reaction energy: 2 ± 1 kcal/mol
barrier: 86 ± 1 kcal/mol

reactant: CC1=N[CH2:1][CH2:2]C(F)[CH2:3]1
product: C/C(N=[CH2:1])=[CH:3]/C(F)[CH3:2]
bonds: broken C1–C2, C3–H4; formed C2–H4
reaction energy: 23 ± 1 kcal/mol
barrier: 108 ± 1 kcal/mol